Calculated reactions, lowest barriers found (gas phase, no zero-point energy; products apart; machine-learned potential, ±0.7 kcal/mol)

**CC(=O)/C(S)=N\O**

| product | barrier (kcal/mol) | reaction energy (kcal/mol) |
|---|---|---|
| CC1(O)S/C1=N/O | 27.8 | 16.2 |
| CC(=O)C(=S)NO | 35.0 | -9.6 |
| CC1(O)C(=S)N1O | 49.2 | 32.6 |
| CC1(O)ON=C1S | 53.8 | 13.1 |
| C=C(O)/C(S)=N\O | 70.1 | 8.9 |
| C.O=C=C(S)N=O | 74.2 | 35.5 |


**C=C(C)C(O)(CNC(C)=O)OC**

| product | barrier (kcal/mol) | reaction energy (kcal/mol) |
|---|---|---|
| C=C(C)C(=O)CNC(C)=O.CO | 44.5 | 9.0 |
| C=O.CC(=O)NCC(O)=C(C)C | 49.2 | 12.7 |
| C=NC(C)=O.COC(O)=C(C)C | 53.2 | 36.3 |
| C=C(C)C(O)(CN)OC.C=C=O | 81.1 | 39.8 |
| C.C=C(C)C(O)(CN=C=O)OC | 87.9 | 21.2 |
| CC(=O)NC[C@@]1(O)OCC[C@@H]1C | 101.5 | -22.1 |